Isomers, calculated energies in kcal/mol (gas phase, no zero-point energy; best shapes found; ±0.6 kcal/mol)

OC1=CCSCC1 < C=CC1(O)CCS1 < C=C=C(O)CCS
0.0, 18.4, 34.0

N[C@@H]1C[C@@H](O)C(=O)S1 < CC(O)C(=O)SC=N < N/C=C/C(O)C(=O)S < CC(N)SC(=O)C=O < [NH2+]=CCC(O)C(=O)[S-]
0.0, 15.6, 16.8, 19.0, 27.2

CC(=O)/C=C/[C@@H]1C[C@H]1C=O < O=C/C=C\C[C@@H]1C[C@H]1C=O < O\C=C/C=C/C=C/C1CO1 < C[C@H](C=C=O)/C=C/[C@H]1CO1 < O=C[C@@H]1C[C@H]1/C=C/[C@H]1CO1 < O=CCC/C=C/C=C1/CO1 < O=C[C@@H]1C[C@H]1C=C=CCO
0.0, 8.0, 25.5, 26.6, 29.6, 30.5, 31.0

CO/C([O-])=C(/C)C(=O)CC=O < CO/C([O-])=C(/C)C(=O)/C=C/O < COC(=O)C1(C)O[CH-]CC1=O
0.0, 11.2, 59.0

CC[SiH2]/C=C(\C)C#N < C=C[SiH2]CC(C)C#N < C[C@@H](C#N)[C@@H]1CC[SiH2]1
0.0, 3.7, 3.8

C[C@@H]1C[C@H](C)O[C@]1(C)S < CCCC(C)OC(C)=S < C=C(S)OC(C)CCC
0.0, 4.0, 21.8

C/C=C\C=C\CC#N < C=C(/C=C\C)CC#N < C=C[C@@H]1C[C@H]1CC#N
0.0, 2.7, 11.0

C=C(C=N)C(=O)C(=O)F < N=C1CC1C(=O)C(=O)F < NC1=C(C(=O)C(=O)F)C1 < NC1=CC/1=C(\O)C(=O)F < N=C1C/C1=C(\O)C(=O)F < C=C([C]N)C(=O)C(=O)F < N=C1C[C@@]12C(=O)[C@]2(O)F
0.0, 18.2, 21.1, 24.7, 28.9, 33.6, 69.2

CC(=O)O[C@@H]1C[C@H]1/C=C/C#N < CC(=O)O[C@@H]1[C@H]2[C@H](C=C=N)[C@@H]12 < CC(=O)O[C@]12C[C@H]1[C@@H]2C=C=N
0.0, 46.7, 48.1

CO/C=C/[C@@H]1C[C@H]1C(C)=O < CO/C=C/C1C/C1=C\CO < CO/C=C/[C@@H]1C[C@H]1[C@@H]1CO1
0.0, 31.4, 32.3